Addition, calculated barrier and reaction energy (gas phase, no zero-point energy; relative to the pair in contact; closed-shell steps only)

barrier, reaction energy in eV
- N#CCOC(F)(F)F.[C-]#N → N#C/N=[C-]\COC(F)(F)F: 1.77 ± 0.03, 1.19 ± 0.03
- CC#[O+].N#CCO → CC(=[OH+])OCC#N: 1.85 ± 0.02, -0.27 ± 0.02
- CC#[O+].N#CCOC(F)(F)F → CC(=[OH+])N=C=COC(F)(F)F: 2.05 ± 0.03, 0.85 ± 0.03
- CCC#N.O=[N+]=O → CC=C=N[N+](=O)O: 2.23 ± 0.03, 1.13 ± 0.02
- CC#[O+].N#CCC(N)=O → CC(=O)OC(=[NH2+])CC#N: 0.09 ± 0.03, -0.24 ± 0.03
- C=CCCC#N.[CH2-]C#N → [CH2-]C(CC#N)CCC#N: 0.73 ± 0.03, 0.27 ± 0.03
- C=[NH2+].N#CCCN → NCC=C=NC[NH3+]: 1.88 ± 0.02, 0.90 ± 0.02
- COCCC#N.[O-]O → COCCC(=N)O[O-]: 2.17 ± 0.02, -0.41 ± 0.02
- C=[O+]C.N#CCCC#N → COC[N+]#CCCC#N: 0.07 ± 0.03, -0.11 ± 0.03
- CC#CCC#N.C[S-] → CS/C(C)=[C-]\CC#N: 0.53 ± 0.02, 0.26 ± 0.03
- CC#[O+].N#CCCl → CC(=O)[NH+]=C=CCl: 4.08 ± 0.02, 0.82 ± 0.02
- C#CCCC#N.[CH2-]C#N → N#CC/C=[C-]\CCC#N: 0.63 ± 0.03, -0.69 ± 0.03
- C=[N+]([O-])[O-].NC(=O)/C=C\CCl → N/C([O-])=C/C(CCl)C[N+](=O)[O-]: 0.74 ± 0.03, -0.07 ± 0.03
- N#CCc1ccco1.[CH2-]C#N → N#CCC1=CC(CC#N)[CH-]O1: 1.50 ± 0.04, 1.02 ± 0.03
- CC(=O)OCC#N.[C-]#N → CC(=O)OC/[C-]=N\C#N: 1.96 ± 0.03, 1.37 ± 0.03
- N#CCC=O.O=[N+]=O → N#C/C=C/O[N+](=O)O: 2.56 ± 0.03, 1.34 ± 0.02
- C=C[O-].CC#CCC#N → C=CO/C(=[C-]\C)CC#N: 0.93 ± 0.03, 0.85 ± 0.03
- N#CCC1CO1.[CH2-]C#N → C=C[N-]N=C=CC1CO1: 3.34 ± 0.09, 1.90 ± 0.03
- CCC#N.[CH2-]C#N → C#C[N-]C(=N)CC: 2.23 ± 0.02, 0.62 ± 0.02